Lowest calculated barriers found (gas phase, no zero-point energy; products apart)

# CC1C=CN1/N=C\O

| product | barrier (kcal/mol) | reaction energy (kcal/mol) |
|---|---|---|
| C/C=C/C=N/N=C\O | 19 ± 1 | -27 ± 1 |
| C=C/C=C\N=N\CO | 47 ± 1 | -6 ± 1 |
| C=CC(C)/N=N/C=O | 51 ± 1 | -10 ± 1 |
| CC1=CC=N1.N=CO | 56 ± 2 | 26 ± 1 |

# CCS/C=C(\C)CCO

| product | barrier (kcal/mol) | reaction energy (kcal/mol) |
|---|---|---|
| C=C(C)CSCC.C=O | 46 ± 1 | 21 ± 1 |
| C=C.CC(C=S)CCO | 52 ± 1 | 29 ± 1 |
| C=C(C=S)CCO.CC | 68 ± 2 | 20 ± 1 |
| CCSCC1(C)CCO1 | 68 ± 1 | 10 ± 1 |
| CCS[C@@H]1OCC[C@H]1C | 69 ± 1 | -8 ± 1 |
| C=C/C(C)=C/SCC.O | 71 ± 1 | 9 ± 1 |

# CC1CC2=C(CC2)C1=O

| product | barrier (kcal/mol) | reaction energy (kcal/mol) |
|---|---|---|
| C=C1CC(C)C(=O)C1=C | 34 ± 1 | -16 ± 1 |
| C=CCC1CCC1=C=O | 80 ± 2 | 19 ± 1 |
| C[C@@]12C[C@@]13CC[C@H]3C2=O | 82 ± 1 | 25 ± 1 |
| CC1C=C2CCC2=C1O | 96 ± 1 | 17 ± 1 |

# CC(C)C1C=NO1

| product | barrier (kcal/mol) | reaction energy (kcal/mol) |
|---|---|---|
| CC(C)/C=C/N=O | 35 ± 1 | 1 ± 1 |
| C#N.CC(C)C=O | 38 ± 2 | -36 ± 1 |
| CC(C)/C=C\N=O | 40 ± 1 | 2 ± 1 |
| C1=CON1.C=CC | 66 ± 1 | 42 ± 1 |